Computed reactions and their energies (electronic energies, gas phase; products apart; from a machine-learned potential, ±0.8 kcal/mol)

reaction, reaction energy (kcal/mol)
COCC(O)COP(=O)(O)O -> COCC1COP(O)(O)(O)O1 | 6.2
COCC(O)COP(=O)(O)O -> COCC(O)C[OH+]P(=O)([O-])O | 25.4
COCC(O)COP(=O)(O)O -> COC[C@H](O)[C@@H]1OP1(O)(O)O | 44.5
COCC(O)COP(=O)(O)O -> CO/C=C/COP(=O)(O)O.O | 12.8
COCC(O)COP(=O)(O)O -> C=C(O)COP(=O)(O)O.CO | 11.9
COCC(O)COP(=O)(O)O -> COC(CO)COP(=O)(O)O | -0.1
COCC(O)COP(=O)(O)O -> COC/C=C/OP(=O)(O)O.O | 18.0
COCC(O)COP(=O)(O)O -> COC.O=CCOP(=O)(O)O | 17.8